Loss of acetone: 10 computed examples (electronic energies, gas phase; products apart; closed-shell steps only; ±0.7 kcal/mol)

barrier, reaction energy in kcal/mol
- CCC1(OC(C)(C)F)CC1 → CC(C)=O.CCC1(F)CC1: 79.5, +9.3
- CS/C=C(\C=O)C(C)(C)O → CC(C)=O.CSC=C=CO: 49.8, +35.3
- CC(C)(O)OC(O)S → CC(C)=O.OC(O)S: 44.6, +9.1
- CC(=O)CC/C(=N\O)S(C)(=O)=O → C=C(N=O)S(C)(=O)=O.CC(C)=O: 77.8, +42.7
- CS/C=C(\C=O)C(C)(C)O → CC(C)=O.CS/C=C\C=O: 84.2, +11.8
- CC(C)(O)C(=O)C(=O)OCCl → CC(C)=O.O=CC(=O)OCCl: 92.2, +16.6
- CC(C)(O)C#COCN → C#COCN.CC(C)=O: 73.5, +11.4
- CC(=O)CC/C(Br)=N\O → C=C(Br)N=O.CC(C)=O: 79.2, +38.0
- CC(=O)C(=C=S)C(C)(C)O → CC(C)=O.CC(O)=C=C=S: 30.4, +30.2
- C=C(C)/C(CCC(C)=O)=N/O → C=C(C)C(=C)N=O.CC(C)=O: 84.0, +42.2